Isomers by computed energy, kcal/mol (gas phase, no zero-point energy; best shapes found)

CC(=O)C/C=C\C=[NH2+]  0.0
CC(=O)/C=C\C1C[NH2+]1  18.7 ± 0.6
[CH2+][C@@H]1C[C@@H](/C=C\N)O1  81.9 ± 2.1

---

CCC(Cl)OC=O  0.0
COCCC(=O)Cl  11.8 ± 0.5
ClC1CCOCO1  12.1 ± 0.5
ClCC1COCO1  17.7 ± 0.5
O=CCCOCCl  19.7 ± 0.5
C=CC(Cl)OCO  25.5 ± 0.5
OCOC/C=C/Cl  28.1 ± 0.5

---

CC1NCCC/C1=N\O  0.0
C/C=C(/CCC=N)NO  23.7 ± 0.7
C[C@@H]1N[C@H]2CC[C@@]12NO  40.6 ± 0.6

---

C[C@@H]1CN(C)C(=S)[C@@]1(C)Cl  0.0
C[C@@H](Cl)[C@@]1(S)C=CCN1C  28.3 ± 0.7
C=CCN(C)C(=S)C(C)Cl  28.8 ± 0.7
C=CCS/C(=N/C)C(C)Cl  35.6 ± 0.7
C=CCN(C)/C(S)=C(/C)Cl  47.5 ± 0.7

---

CC(CCS)P(=O)(O)O  0.0
CC1CCSP1(O)(O)O  17.7 ± 0.7
CC(CCS)=P(O)(O)O  45.6 ± 0.6

---

C=C/C=[N+](\CCC)C(C)[S-]  0.0
C=C=CN(CCC)C(C)S  1.2 ± 0.7
C=C/C=[N+](/CCC)C(C)[S-]  2.2 ± 0.7
C=C=C[NH+](CCC)C(C)[S-]  23.4 ± 0.7